Calculated reactions (electronic energies, gas phase; closed-shell steps only; from a machine-learned potential)

{
 "reactant": "CONC(=O)Nc1ccncc1",
 "reactions_kcal_mol": [
  {
   "product": "CO[NH2+]/C([O-])=N/c1ccncc1",
   "barrier": 43.5,
   "error": 0.8,
   "type": "[1,3] hydrogen shift"
  },
  {
   "product": "CON/C(O)=N\\c1ccncc1",
   "barrier": 45.7,
   "error": 0.8,
   "type": "[1,3] hydrogen shift"
  },
  {
   "product": "C=O.N=C(O)Nc1ccncc1",
   "barrier": 51.5,
   "error": 0.8,
   "type": "loss of formaldehyde"
  },
  {
   "product": "CONC(=O)/N=C1\\C=CN=CC1",
   "barrier": 79.0,
   "error": 0.8,
   "type": "[1,3] hydrogen shift"
  }
 ]
}
{
 "reactant": "CONC(N)=O",
 "reactions_kcal_mol": [
  {
   "product": "CO/N=C(\\N)O",
   "barrier": 45.9,
   "error": 0.4,
   "type": "[1,3] hydrogen shift"
  },
  {
   "product": "CO/N=C(/[NH3+])[O-]",
   "barrier": 51.5,
   "error": 0.4,
   "type": "[1,3] hydrogen shift"
  },
  {
   "product": "CON.N=C=O",
   "barrier": 51.8,
   "error": 0.4,
   "type": "loss of isocyanic acid"
  },
  {
   "product": "CONC(=N)O",
   "barrier": 52.1,
   "error": 0.4,
   "type": "[1,3] hydrogen shift"
  },
  {
   "product": "C=O.N=C(N)O",
   "barrier": 54.0,
   "error": 0.4,
   "type": "loss of formaldehyde"
  }
 ]
}
{
 "reactant": "CC#CNC(=O)NCF",
 "reactions_kcal_mol": [
  {
   "product": "CC#C/N=C(\\[O-])[NH2+]CF",
   "barrier": 54.2,
   "error": 0.6,
   "type": "[1,3] hydrogen shift"
  },
  {
   "product": "CC#CN.O=C=NCF",
   "barrier": 56.9,
   "error": 0.6
  },
  {
   "product": "C=NC(=O)NC#CC.F",
   "barrier": 57.1,
   "error": 0.7,
   "type": "loss of hydrogen fluoride"
  },
  {
   "product": "CC=C=NC(=O)NCF",
   "barrier": 74.8,
   "error": 0.6
  }
 ]
}
{
 "reactant": "CC(=O)NC(=O)NC(C)C",
 "reactions_kcal_mol": [
  {
   "product": "CC(=O)/N=C(/O)NC(C)C",
   "barrier": 41.6,
   "error": 0.7,
   "type": "[1,3] hydrogen shift"
  },
  {
   "product": "C/C(O)=N\\C(=O)NC(C)C",
   "barrier": 46.3,
   "error": 0.7,
   "type": "[1,3] hydrogen shift"
  },
  {
   "product": "C/C([O-])=N/C(=O)[NH2+]C(C)C",
   "barrier": 57.7,
   "error": 0.7,
   "type": "[1,3] hydrogen shift"
  },
  {
   "product": "CC(=O)N/C(O)=N\\C(C)C",
   "barrier": 58.6,
   "error": 0.7,
   "type": "[1,3] hydrogen shift"
  },
  {
   "product": "C.CC(C)NC(=O)N=C=O",
   "barrier": 92.0,
   "error": 0.7,
   "type": "loss of methane"
  }
 ]
}
{
 "reactant": "O=C(NCCO)Nc1ccccc1",
 "reactions_kcal_mol": [
  {
   "product": "Nc1ccccc1.O=C=NCCO",
   "barrier": 52.6,
   "error": 0.9
  },
  {
   "product": "C=CO.N=C(O)Nc1ccccc1",
   "barrier": 68.8,
   "error": 0.9
  }
 ]
}
{
 "reactant": "CP(C)NC(=O)NC1CC1",
 "reactions_kcal_mol": [
  {
   "product": "CP(C)/N=C(/O)NC1CC1",
   "barrier": 42.3,
   "error": 0.7,
   "type": "[1,3] hydrogen shift"
  },
  {
   "product": "CP(C)N=C=O.NC1CC1",
   "barrier": 49.8,
   "error": 0.7
  },
  {
   "product": "CP(C)[NH2+]/C([O-])=N/C1CC1",
   "barrier": 52.1,
   "error": 0.7,
   "type": "[1,3] hydrogen shift"
  },
  {
   "product": "CP(C)NC1CC1.N=C=O",
   "barrier": 61.3,
   "error": 0.8,
   "type": "loss of isocyanic acid"
  },
  {
   "product": "C.CP12=NC1(NC1CC1)O2",
   "barrier": 77.3,
   "error": 0.7,
   "type": "loss of methane"
  }
 ]
}
{
 "reactant": "CC(=O)ONC(=O)NOc1ccccc1",
 "reactions_kcal_mol": [
  {
   "product": "CC(=O)ON/C(O)=N\\Oc1ccccc1",
   "barrier": 48.0,
   "error": 1.1,
   "type": "[1,3] hydrogen shift"
  },
  {
   "product": "CC(=O)O/N=C(\\[O-])[NH2+]Oc1ccccc1",
   "barrier": 49.1,
   "error": 1.1,
   "type": "[1,3] hydrogen shift"
  }
 ]
}
{
 "reactant": "CS(=O)(=O)NC(=O)NCN",
 "reactions_kcal_mol": [
  {
   "product": "CS(=O)(=O)/N=C(/O)NCN",
   "barrier": 39.2,
   "error": 0.7,
   "type": "[1,3] hydrogen shift"
  },
  {
   "product": "C=N.CS(=O)(=O)NC(=N)O",
   "barrier": 39.9,
   "error": 0.7
  },
  {
   "product": "CS(=O)(O)=NC(=O)NCN",
   "barrier": 42.7,
   "error": 0.7,
   "type": "[1,3] hydrogen shift"
  },
  {
   "product": "CS(=N)(=O)O.NCN=C=O",
   "barrier": 44.4,
   "error": 0.7
  },
  {
   "product": "CS(=O)(=O)N/C(O)=N\\CN",
   "barrier": 51.7,
   "error": 0.7,
   "type": "[1,3] hydrogen shift"
  },
  {
   "product": "CS(N)(=O)=O.NCN=C=O",
   "barrier": 57.4,
   "error": 0.7
  },
  {
   "product": "C=S(=O)(O)NC(=O)NCN",
   "barrier": 68.9,
   "error": 0.7,
   "type": "[1,3] hydrogen shift"
  }
 ]
}
{
 "reactant": "NCNC(=O)Nc1ccco1",
 "reactions_kcal_mol": [
  {
   "product": "NCN/C(O)=N\\c1ccco1",
   "barrier": 41.8,
   "error": 0.8,
   "type": "[1,3] hydrogen shift"
  },
  {
   "product": "C=NC(=O)Nc1ccco1.N",
   "barrier": 45.4,
   "error": 0.8,
   "type": "loss of ammonia"
  },
  {
   "product": "NC/N=C(\\O)Nc1ccco1",
   "barrier": 48.2,
   "error": 0.8
  },
  {
   "product": "NCN=C=O.Nc1ccco1",
   "barrier": 54.6,
   "error": 0.8
  },
  {
   "product": "C=N.NC(=O)Nc1ccco1",
   "barrier": 73.4,
   "error": 0.8
  },
  {
   "product": "NCNC(=O)/N=C1/CC=CO1",
   "barrier": 77.3,
   "error": 0.8,
   "type": "[1,3] hydrogen shift"
  }
 ]
}
{
 "reactant": "NC(=O)Nc1ccncc1",
 "reactions_kcal_mol": [
  {
   "product": "N/C(O)=N\\c1ccncc1",
   "barrier": 43.1,
   "error": 0.7,
   "type": "[1,3] hydrogen shift"
  },
  {
   "product": "N.O=C=Nc1ccncc1",
   "barrier": 47.1,
   "error": 0.7,
   "type": "loss of ammonia"
  },
  {
   "product": "N=C(O)Nc1ccncc1",
   "barrier": 47.4,
   "error": 0.7,
   "type": "[1,3] hydrogen shift"
  },
  {
   "product": "N=C=O.Nc1ccncc1",
   "barrier": 53.1,
   "error": 0.7,
   "type": "loss of isocyanic acid"
  },
  {
   "product": "N=C1C=CN=CC1.N=C=O",
   "barrier": 76.9,
   "error": 0.7,
   "type": "loss of isocyanic acid"
  },
  {
   "product": "NC(=O)/N=C1\\C=CN=CC1",
   "barrier": 79.2,
   "error": 0.7,
   "type": "[1,3] hydrogen shift"
  },
  {
   "product": "O=C1N[C@H]2C=CN=C[C@@H]2N1",
   "barrier": 104.0,
   "error": 2.1
  }
 ]
}
{
 "reactant": "NC(=O)NBr",
 "reactions_kcal_mol": [
  {
   "product": "N/C(O)=N\\Br",
   "barrier": 40.1,
   "error": 0.4,
   "type": "[1,3] hydrogen shift"
  },
  {
   "product": "[NH3+]/C([O-])=N/Br",
   "barrier": 46.3,
   "error": 0.3,
   "type": "[1,3] hydrogen shift"
  },
  {
   "product": "N=C=O.NBr",
   "barrier": 50.8,
   "error": 0.3,
   "type": "loss of isocyanic acid"
  },
  {
   "product": "N=C(O)NBr",
   "barrier": 51.3,
   "error": 0.3,
   "type": "[1,3] hydrogen shift"
  }
 ]
}
{
 "reactant": "O=C(NB(O)O)Nc1ccc(Cl)cc1",
 "reactions_kcal_mol": [
  {
   "product": "[O-]/C(=N\\c1ccc(Cl)cc1)[NH2+]B(O)O",
   "barrier": 56.2,
   "error": 1.0,
   "type": "[1,3] hydrogen shift"
  },
  {
   "product": "Nc1ccc(Cl)cc1.O=C=NB(O)O",
   "barrier": 57.5,
   "error": 1.0
  }
 ]
}